Lowest calculated barriers found (gas phase, no zero-point energy; reactants and products apart; ±3 kJ/mol)

# C=[O+][O-].O=C(O)CBr
  OC1(CBr)OCOO1   activation energy -11 kJ/mol, energy change -183 kJ/mol
  O=C(CBr)OOCO   activation energy 62 kJ/mol, energy change -198 kJ/mol
  C=O.O=C(O)C[Br+][O-]   activation energy 71 kJ/mol, energy change -39 kJ/mol
  C=O.OC1(CBr)OO1   activation energy 74 kJ/mol, energy change -65 kJ/mol
  O=C(O)C(Br)COO   activation energy 87 kJ/mol, energy change -219 kJ/mol
  C=O.O=C(CBr)OO   activation energy 106 kJ/mol, energy change -124 kJ/mol
  OC1(CBr)COOO1   activation energy 114 kJ/mol, energy change 45 kJ/mol
# CC1=C(Cl)CCCC1(F)[SiH3]
  CC1=C(Cl)CCCC1[SiH2]F   activation energy 129 kJ/mol, energy change -222 kJ/mol
  CC1=C([SiH3])CCC=C1Cl.F   activation energy 221 kJ/mol, energy change 38 kJ/mol
  CC1=C(F)CCC=C1Cl.[SiH4]   activation energy 242 kJ/mol, energy change 105 kJ/mol
  CC1=C([SiH3])CCCC1(F)Cl   activation energy 246 kJ/mol, energy change -22 kJ/mol
  CC1=C(Cl)CCCC1=[SiH2].F   activation energy 274 kJ/mol, energy change 98 kJ/mol
  CC1=C=CCCC1(F)[SiH3].Cl   activation energy 358 kJ/mol, energy change 244 kJ/mol
  C=C[C@](F)([SiH3])[C@H](C)C(=C)Cl   activation energy 402 kJ/mol, energy change 113 kJ/mol